Lowest calculated barriers found (electronic energies, gas phase; products apart, ions in contact; closed-shell steps only; from a machine-learned potential, ±0.6 kcal/mol)

Reactions of CC(O)OC(=O)/N=C\Cl
* CC=O.O=C(O)/N=C\Cl, activation energy 20.6 kcal/mol, ΔE = +14.6 kcal/mol  (loss of acetaldehyde)
* C=CO.O=C(O)/N=C\Cl, activation energy 45.9 kcal/mol, ΔE = +23.9 kcal/mol
* CC=O.O=C=NC(O)Cl, activation energy 50.2 kcal/mol, ΔE = +16.8 kcal/mol  (loss of acetaldehyde)
* C[C@@H](O)O[C@H](Cl)N=C=O, activation energy 52.2 kcal/mol, ΔE = +2.9 kcal/mol  ([1,3] shift of a group)
Reactions of COC[C@@H]1C=CCC[C@@H]1SC
* C=O.CS[C@H]1CCC=C[C@H]1C, activation energy 87.6 kcal/mol, ΔE = +8.5 kcal/mol  (loss of formaldehyde)
Reactions of C/N=C(\O)C(=O)O
* C/[NH+]=C(\O)C(=O)[O-], activation energy 17.1 kcal/mol, ΔE = +14.6 kcal/mol  ([1,4] hydrogen shift)
Reactions of COC1=C(N)C1Cl
* COC1=CC1=[NH2+].[Cl-], activation energy 10.1 kcal/mol, ΔE = +3.2 kcal/mol  (dissociation)
* CO[C]/C(N)=C/Cl, activation energy 28.7 kcal/mol, ΔE = +8.7 kcal/mol  (ring opening)
* CO/C([C]N)=C\Cl, activation energy 30.8 kcal/mol, ΔE = +1.9 kcal/mol  (ring opening)
* CCl.NC1=CC1=O, activation energy 52.2 kcal/mol, ΔE = -8.2 kcal/mol  (loss of chloromethane)